Computed reactions, easiest found (gas phase, electronic energies; relative to the pair in contact; products in contact; closed-shell steps only; machine-learned potential, ±3 kJ/mol)

product, barrier, reaction energy (kJ/mol)

**C=C(C)c1ccc(Cl)cc1.[Br-]**
C=[C-]c1ccc(Cl)cc1.CBr	328	322